Calculated reactions (gas phase, electronic energies; machine-learned potential)

Start: C[B-]1(C#CC=C=N)[NH2+]O1

| product | barrier (kcal/mol) |
|---|---|
| COB(N)C#CC=C=N | 50 ± 2 |
| C[B-]1=C=C=CC(=N)O[NH2+]1 | 54 ± 1 |
| C[B-]1(C=C=CC#N)[NH2+]O1 | 59 ± 1 |

* * *

Start: O=C=C/C=C\CCl

| product | barrier (kcal/mol) |
|---|---|
| C=C/C=C\C(=O)Cl | 24 ± 1 |
| O=C1C=CC1CCl | 32 ± 1 |
| O=C/C=C\C=C\Cl | 34 ± 1 |
| C=CC=C=C=O.Cl | 35 ± 1 |